Computed reactions, easiest found (electronic energies, gas phase; relative to separate molecules; ±0.04 eV)

**C#N.O/C=C/Oc1ccccc1**
→ C=NC(C=O)Oc1ccccc1: barrier 1.63 eV; reaction energy -0.55 eV
→ O/C=C/OC1=C[C@H]2C=C[C@@H]1C=N2: barrier 2.12 eV; reaction energy +1.03 eV
→ N=CO/C=C/Oc1ccccc1: barrier 2.38 eV; reaction energy -0.47 eV
→ O=CC(O)/C=N\c1ccccc1: barrier 2.96 eV; reaction energy -1.03 eV